[1,2] hydrogen shift, calculated reaction energy and barrier (gas phase, electronic energies; closed-shell steps only)

reaction energy, barrier in kcal/mol
CCC(Cl)(CC)/C(Br)=N/O → CCC(Cl)(CC)/C(Br)=[NH+]/[O-]: 12.1 ± 0.7, 60.0 ± 0.7
Cn1[c-][n+](C)cc1CC(=O)O → CN1[C]C(CC(=O)O)N(C)[C]1: 47.4 ± 0.8, 66.7 ± 0.8
CC(=N/N)/C(N)=C(/C)Br → C/C(Br)=C(\N)[C-](C)[NH+]=N: 18.2 ± 0.6, 67.6 ± 0.6
FC1C=NNC1 → FC1[C]NNC1: 39.5 ± 0.4, 77.8 ± 0.4
N=C/C=N\O → N=C[C]NO: 36.1 ± 0.3, 79.7 ± 0.3
CCN(CN)CF → CC[NH+]([CH-]F)CN: 60.3 ± 0.5, 89.9 ± 0.6